Lowest calculated barriers found (electronic energies, gas phase; products apart; from a machine-learned potential)

reaction, barrier, reaction energy (kcal/mol)
C[Si@@H]1CSC[C@](C)(Br)O1 -> Br.CC1=CSC[SiH](C)O1 | 27.4 ± 0.7 | 17.9 ± 0.7
C[Si@@H]1CSC[C@](C)(Br)O1 -> Br.C=C1CSC[SiH](C)O1 | 34.9 ± 0.7 | 22.3 ± 0.7
C[Si@@H]1CSC[C@](C)(Br)O1 -> CC1(Br)CS[Si](C)(C)O1 | 69.6 ± 0.6 | -27.4 ± 0.6
C[Si@@H]1CSC[C@](C)(Br)O1 -> C=C(Br)CSC[SiH](C)O | 72.9 ± 0.6 | 14.9 ± 0.6
C[Si@@H]1CSC[C@](C)(Br)O1 -> C/C(Br)=C\SC[SiH](C)O | 77.1 ± 0.6 | 12.4 ± 0.6
C[Si@@H]1CSC[C@](C)(Br)O1 -> C/C(Br)=C/SC[SiH](C)O | 79.8 ± 0.6 | 12.1 ± 0.6
CC[C@@H]1O[C@H](O)[Si@@H]1C -> CC[C@H](O)[Si@@H](C)C=O | 40.9 ± 0.6 | -8.0 ± 0.6
CC[C@@H]1O[C@H](O)[Si@@H]1C -> CCC(OC=[OH+])[SiH-]C | 65.6 ± 2.1 | 62.8 ± 2.1